Loss of methanol: 6 computed examples (gas phase, electronic energies; products apart; closed-shell steps only; ±0.6 kcal/mol)

reaction energy, barrier in kcal/mol
- CCSC(C)(OC)OCCl → C=C(OCCl)SCC.CO: 22.8, 68.0
- CO[C@](S)(Br)S[C@@H](C)Cl → CC(Cl)SC(=S)Br.CO: 6.8, 43.2
- CON1CPCC1N → CO.NC1CPC=N1: -19.0, 57.3
- CC=C=C(S)OC → CC=C=C=S.CO: 13.3, 39.3
- CCO[C@](F)(OC)[C@H](O)CO → CCOC(F)(C=O)OC.CO: 23.5, 108.8
- COC(=O)C(Br)OC → CO.COC(Br)=C=O: 57.0, 81.0